[1,6] hydrogen shift, calculated (gas phase, no zero-point energy; closed-shell steps only)

barrier, reaction energy in kcal/mol
C[S+]([BH2-]/C(F)=N/SP)/C(S)=C/S → C[S+]([BH2-]/C(F)=[NH+]/SP)/C([S-])=C/S: 9 ± 1, 8 ± 1
COC(C)([O-])CCC(C)=O → C=C([O-])CCC(C)(O)OC: 10 ± 1, 3 ± 1
COC([O-])(CCC(C)=O)CC(F)F → C=C([O-])CCC(O)(CC(F)F)OC: 13 ± 1, 2 ± 1
COC(C)([O-])COC(C)=O → C=C([O-])OCC(C)(O)OC: 16 ± 1, 8 ± 1
CC#CCC([O-])(COC(C)=O)OC → C=C([O-])OCC(O)(CC#CC)OC: 21 ± 1, 8 ± 1
CC#CCC(C)([O-])OC → [CH2-]C#CCC(C)(O)OC: 32 ± 1, 13 ± 1
CC#CCC([O-])(CN)OC → [CH2-]C#CCC(O)(CN)OC: 34 ± 1, 15 ± 1
CC#CCC([O-])(COC(C)=O)OC → [CH2-]C#CCC(O)(COC(C)=O)OC: 37 ± 1, 21 ± 1
COC(=C=C(C)C)NC#CN → CO/C(C=C(C)C)=[NH+]/[C-]=C=N: 43 ± 1, 2 ± 1
C/C(C=O)=C\C=C=N → C=C(C=O)/C=C\[C]N: 47 ± 1, 33 ± 1
NCCCC1=CCC=C=N1 → NCCCC1=N[C]CC=C1: 52 ± 2, 12 ± 2
C=CCCC(C)([O-])OC → [CH-]=CCCC(C)(O)OC: 98 ± 1, 39 ± 1